Lowest calculated barriers found (gas phase, no zero-point energy; relative to separate molecules; products apart, ions in contact; closed-shell steps only)

reaction, barrier, reaction energy (kJ/mol)
NC1=C2NCN2C1 >> C=C(N)C1=NCN1  58 ± 2  -232 ± 2
NC1=C2NCN2C1 >> C=NCC(N)=C=N  146 ± 2  -170 ± 2
CPC1=C(Br)C1.N=CCPCO >> C/P=C1/C[C@]1(Br)[C@H](N)CPCO  95 ± 4  -156 ± 4
CPC1=C(Br)C1.N=CCPCO >> CP[C@H]1C[C@]1(Br)OCPCC=N  187 ± 4  -157 ± 4
CCCOC(C)(O)CCCl >> CC(=O)CCCl.CCCO  188 ± 3  50 ± 3
CCCOC(C)(O)CCCl >> C=CC.CC(O)(O)CCCl  302 ± 3  59 ± 3
CCCOC(C)(O)CCCl >> CCCOC(C)=O.CCCl  339 ± 3  -9 ± 3
CCCOC(C)(O)CCCl >> C.CCCOC(=O)CCCl  339 ± 3  -14 ± 3
CCN(CC)C1CBO1 >> CCN(BCC=O)CC  134 ± 3  -57 ± 3
CCN(CC)C1CBO1 >> CC[N+](CC)=C1C[BH2-]O1  223 ± 3  16 ± 3
CCN(CC)C1CBO1 >> CCN1CCBOC1C  242 ± 3  -83 ± 3
CCN(CC)C1CBO1 >> C=C.CCNC1CBO1  316 ± 3  96 ± 3
CC(C)/N=C\S.Oc1n[nH]nc1F >> CC(C)NC(S)n1[nH]nc(F)c1=O  54 ± 4  -28 ± 4
CC(C)/N=C\S.Oc1n[nH]nc1F >> CC(C)=N[C@H](S)[C@@]1(F)NNN=C1O  231 ± 4  -3 ± 4
OC1C[SiH2]OC=N1 >> C=C/N=C\O[SiH2]O  130 ± 2  -60 ± 2
OC1C[SiH2]OC=N1 >> N=CO[SiH2]CC=O  186 ± 2  13 ± 2
OC1C[SiH2]OC=N1 >> O=C/N=C(/O)C[SiH3]  230 ± 2  103 ± 2
OC1C[SiH2]OC=N1 >> [C-]#[N+]C(O)C[SiH2]O  264 ± 2  71 ± 2
OC1C[SiH2]OC=N1 >> C1=C[SiH2]OC=N1.O  270 ± 2  53 ± 2
OC1C[SiH2]OC=N1 >> C[SiH2]O/C=N\C=O  319 ± 2  15 ± 2
C#CC([SiH3])N(C)SON(C)S >> C#CC([SiH3])N(C)S[O-].CN=[SH+]  46 ± 9  24 ± 9
C#CC([SiH3])N(C)SON(C)S >> C#CC([SiH3])N(C)SO.CN=S  178 ± 3  -16 ± 9
C#CC([SiH3])N(C)SON(C)S >> C=C=CN(C)[S+]([SiH2-])ON(C)S  226 ± 3  116 ± 3
C#CC([SiH3])N(C)SON(C)S >> C=C=C[SiH3].C=NSON(C)S  230 ± 3  57 ± 3
CCSC(F)(CPC)OC >> CCS/C(F)=C/PC.CO  296 ± 3  94 ± 3
CCSC(F)(CPC)OC >> CCOC.CPCC(F)=S  306 ± 3  91 ± 3
CCSC(F)(CPC)OC >> C=C.COC(F)(S)CPC  317 ± 3  100 ± 3
CCSC(F)(CPC)OC >> CCSC(=O)CPC.CF  320 ± 3  -9 ± 3